Retro-[2+2] cycloaddition, calculated barrier and reaction energy (gas phase, electronic energies; products apart; closed-shell steps only)

barrier, reaction energy in kJ/mol
C=C1OC(OC)O1 | C=C=O.COC=O | 113 ± 1 | -58 ± 1
C=C1OC(C)(O)N1O | C/C(O)=N\O.C=C=O | 135 ± 2 | +3 ± 2
C[C@]1([C@@H]2C[C@@H](Cl)S2)CNO1 | C=N.CC(=O)[C@@H]1C[C@@H](Cl)S1 | 179 ± 9 | -125 ± 3
CSSN1CNC1 | C=N.C=NSSC | 238 ± 9 | +40 ± 2
CCC(=O)[C@]1(C)C[C@H](F)O1 | C=CF.CCC(=O)C(C)=O | 296 ± 3 | +68 ± 3
CO[C@]1(C)NC[C@@H]1C | C=CC.COC(C)=N | 298 ± 2 | +2 ± 2